Computed reactions and their energies (gas phase, electronic energies; products apart, ions in contact; closed-shell steps only; ±0.6 kcal/mol)

From COC1=CP[C@](C)(Cl)[C@@H]1OC

| product | reaction energy (kcal/mol) |
|---|---|
| COC1=CP=C(C)C1OC.Cl | 9.4 |
| C=O.COC1=CC(C)(Cl)PC1 | 5.3 |
| CO.COC1=CC(C)(Cl)P=C1 | 7.7 |
| C=C1PC=C(OC)C1OC.Cl | 16.2 |

* * *

From CCC1CCCOCN1C

| product | reaction energy (kcal/mol) |
|---|---|
| C=NC(CC)CCC.C=O | 20.6 |

* * *

From C=CC(=C)C1(CF)CC1=S

| product | reaction energy (kcal/mol) |
|---|---|
| C=CC(=C)/C(CF)=C1\CS1 | -9.2 |
| C=C=CCSC1=C(CF)C1 | 31.7 |
| C=CC1(C)C(=S)C/C1=C/F | -10.7 |

* * *

From C=C(C)C(N)(Cl)NN

| product | reaction energy (kcal/mol) |
|---|---|
| C=C(C)/C(N)=[NH+]/N.[Cl-] | -6.8 |
| C=C(C)/C(Cl)=N\N.N | 12.2 |
| C=C(C)C(=N)Cl.NN | 17.6 |

* * *

From C#CC/C(=C(/C)F)C(C)N

| product | reaction energy (kcal/mol) |
|---|---|
| C=C(F)[C@]1([C@H](C)N)CC1=C | 4.1 |
| C=C(F)[C@]1([C@@H](C)N)CC1=C | 4.9 |
| C#CCC(=C=C)C(C)N.F | 26.5 |
| C.C#CC/C(=C/N)C(=C)F | 14.0 |

* * *

From C=NC(=C=CC)OC

| product | reaction energy (kcal/mol) |
|---|---|
| C/C=C1/CN=C1OC | -20.0 |
| CC#C/C(=N\C)OC | -12.6 |
| C#N.CCC#COC | 14.5 |
| C=NC#CCC.C=O | 16.9 |
| C/N=C(/OC)C1=CC1 | 9.5 |
| C=O.CC=C=C=NC | 19.0 |
| C#C/C(=N\CC)OC | -8.4 |

* * *

From CN1OCOCC1(C)C

| product | reaction energy (kcal/mol) |
|---|---|
| CNC(C)(C)COC=O | -41.6 |
| C=NC(C)(C)COCO | -23.0 |
| CN(C)C1(C)COCO1 | -22.4 |

* * *

From CN1CCCP(O)C1

| product | reaction energy (kcal/mol) |
|---|---|
| C[N+]1(C)CCCP1[O-] | 4.5 |
| CCCN(C)CP=O | 23.1 |